Isomers, calculated energies in kJ/mol (gas phase, electronic energies; best shapes found; ±3 kJ/mol)

O=C1CC(O)C/C1=C/OO < C=C1CC(CC(=O)OO)O1 < C#CCC(O)CC(=O)OO < OO[C@@]1(O)C=C=C[C@@H](O)C1
0, 30, 59, 195

COC(SC)C(C)=O < CO/C(SC)=C(\C)O < C=C(O)C(OC)SC
0, 26, 48

C=NC(F)SSC(N)N < CN1N[C@@H](N)SS[C@H]1F < CN(NC=N)C(F)SS < CN(NC=[NH2+])C(F)S[S-] < CN1[N-][C@@H]([NH3+])SS[C@H]1F
0, 50, 82, 106, 246

CC(=O)/C(F)=C(\F)C(C)C=N < C[C@@H](C=N)[C@@H](F)/C(F)=C\C=O < C[C@@H](C=N)/C(F)=C(\F)[C@@H]1CO1
0, 10, 115